Loss of methanethiol, calculated (gas phase, no zero-point energy; products apart; closed-shell steps only; ±0.6 kcal/mol)

reaction energy, barrier in kcal/mol
- CSCNC(F)S → C=NC(F)S.CS: 23, 63
- COC(Cl)C(=N)CS → COC(Cl)C#N.CS: 16, 106
- CSC(=S)/C(F)=C/P → CS.FC(=C=S)C=P: 40, 66
- CSC1(C)CCO1 → C=C1CCO1.CS: 24, 60
- CSCC(C)CSC → C=C(C)CSC.CS: 20, 79
- C=C(Br)C(N)(OC)SC → C=C(Br)C(=N)OC.CS: 4, 38
- CCC(C)(C)SC → C=C(C)CC.CS: 23, 67
- CCC(C)(C)SC → CC=C(C)C.CS: 22, 69
- CS[C@@H]1C2=C1N=C(C)[C@H](C)C2 → CC1=NC2=CC2=CC1C.CS: 29, 54